Computed reactions and their energies (gas phase, no zero-point energy; relative to separate molecules; products apart, ions in contact; ±0.03 eV)

CC(/C=C/F)=[NH:1].CCC(O)=[C:2]=S>>CC/C(O)=[C:2]([S-])/[NH+:1]=C(C)\C=C\F
formed N1–C2
energy change -0.63 eV


C=C[CH2:1]C#[C:2]F.C[C:3]1=[N:4]C(Cl)C1>>C=C[CH:1]=C=[C:2](F)[C@:3]1(C)C[C@H](Cl)[NH:4]1
broken C1–H5; formed C2–C3, H5–N4
energy change -1.78 eV

C[C:3]1=N[CH:4](Cl)C1.FC#CC[CH:2]=[CH2:1]>>C[C:3]1([CH2:1][CH2:2]CC#CF)C[C:4](Cl)=N1
broken C4–H5; formed C1–C3, C2–H5
energy change -1.21 eV


F[N:1]1C2=C(OCN2)[CH2:2]1>>F/[N:1]=C1\NCOC1=[CH2:2]
broken N1–C2
energy change -2.37 eV

C1NC2=[C:3](C[N:2]2[F:1])O1>>C1NC2=[N:2]C[C:3]2([F:1])O1
broken F1–N2; formed F1–C3
energy change -2.78 eV

C1N[C:4]2=[C:3](C[N:2]2[F:1])O1>>C1N[C@:4]2([F:1])[N:2]3C[C@@:3]32O1
broken F1–N2; formed F1–C4, N2–C3
energy change -2.04 eV

C1NC2=[C:4](O1)[CH2:3][N:2]2[F:1]>>C1N/C(=[N:2]/[CH2:3][F:1])[C:4]O1
broken F1–N2, C3–C4; formed F1–C3
energy change -1.90 eV


CS[C:1](Br)=[NH:2].NC[C:3]#C[NH:4]N>>CS[C:1](Br)([NH2:2])[C:3](=C=[N:4]N)CN
broken N4–H5; formed C1–C3, N2–H5
energy change -1.43 eV

CS[C:1](=[NH:2])[Br:3].NC[C:4]#CNN>>CS[C:1]#[N:2].NC[CH:4]=C=[NH+]N.[Br-:3]
broken C1–Br3, N2–H5; formed H5–C4
energy change -0.44 eV

C[S:1][C:2](=N)Br.NNC#CC[NH2:3]>>C[SH:1].N=[C:2](Br)[NH:3]CC#CNN
broken S1–C2, N3–H4; formed S1–H4, C2–N3
energy change -0.17 eV

CSC(Br)=[NH:1].NC[C:2]#[C:3]NN>>CS/C(Br)=[N:1]\[C:2](CN)=[CH:3]\NN
broken N1–H4; formed N1–C2, H4–C3
energy change -1.48 eV